Calculated relative energies of isomers, eV (electronic energies, gas phase; best shapes found; from a machine-learned potential, ±0.02 eV)

CC(C)(Cl)C(N)S < C[C@H](N)[C@](C)(S)Cl < C[C@H](CCl)[C@H](N)S < CC(C)(Cl)C([NH3+])[S-]
0.00, 0.16, 0.17, 0.76